Ring closure (ring of 4): 12 computed examples (gas phase, electronic energies; closed-shell steps only; ±0.6 kcal/mol)

(barrier, reaction energy; kcal/mol)
C#CC([O-])C(C)=O | CC(=O)C1[C-]=CO1 | 45 | 23
C=C1CCCN(C)C1=S | CN1CCCC2=C1SC2 | 41 | 18
O=N/C=C(\O)CO | OCC1(O)C=NO1 | 39 | 1
C=C(C)C([O-])C(C)=O | CC(=O)C1OC[C-]1C | 57 | 43
C=C(N)/C=N/N | NC1=CN(N)C1 | 50 | 30
C=C1SNCCC1=C=O | O=C1CC2=C1CCNS2 | 24 | -6
CC(=O)C([O-])c1cccs1 | CC(=O)[C@H]1O[C@@H]2C=CS[C-]21 | 57 | 49
C=C/C(N)=C(/F)OC=O | NC1=CCC1(F)OC=O | 40 | -2
CN(S)C(=C=S)/N=C/O | CN(S)C1=NC(O)C1=S | 22 | -2
CC(=S)C1=C=CC=CO1 | CC(=S)C1=C2C=CC2O1 | 64 | 30
C=C(C)C(=C=N)CCC | CCCC1=C(C)CC1=N | 35 | -5
C=C([NH-])C1=CC1=[NH2+] | C=C1NC2C(N)=C12 | 39 | 13